Loss of nitrogen: 5 computed examples (electronic energies, gas phase; products apart, ions in contact)

reaction energy, barrier in kcal/mol
- C1N=NC2=NC12 → N#N.[C-]#[N+]C=C: -83 ± 1, 3 ± 1
- COCN(CN)[N+]#N → COCN1C[NH2+]1.N#N: -24 ± 1, 18 ± 1
- C[C@H]1C[C@]1(C=N)N=N → CC1C/C1=C/N.N#N: -38 ± 1, 23 ± 1
- C[C@H]1C[C@]1(C=N)N=N → CC1C/C1=C\N.N#N: -38 ± 1, 23 ± 1
- CC1(Br)COCN=N1 → CC1(Br)COC1.N#N: -36 ± 1, 39 ± 2